Calculated relative energies of isomers, kcal/mol (gas phase, electronic energies; best shapes found; machine-learned potential)

CC1C(=O)[O+]=CC1(C)C  0.0
CC(C)(C)C(C#[O+])C=O  17.2 ± 0.4
CC1(C)CC(=O)C1C=[OH+]  24.1 ± 0.4
CC(C)(C)C(=C=[OH+])C=O  54.8 ± 0.4

CC(C)(SO)C(=O)Cl  0.0
COC(O)(Cl)C(C)=S  8.6 ± 0.6
COC(Cl)C(C)=S=O  23.7 ± 0.6
CO/C(C)=C(\Cl)SO  30.9 ± 0.6
CO/C(Cl)=C(\C)SO  31.6 ± 0.6

C[C@]1(C#[O+])[BH2-][C@H]1CCl  0.0
CC1=C[BH2-]C(Cl)C1=[OH+]  0.7 ± 0.6
B/C=C(C)/C(O)=C/Cl  2.9 ± 0.6
B[C@@H]1C(C)=C(O)[C@H]1Cl  15.2 ± 0.6

C=C=C(CNC)SC#N  0.0
CNCCC#CSC#N  3.4 ± 0.6
CNC/C=C\[C]SC#N  27.9 ± 0.7

CC(C)CC=O  0.0
CC(C)/C=C/O  9.0 ± 0.2
C[C@@H]1C[C@H]1CO  18.0 ± 0.2

CCCC(CN)OC(C)=O  0.0
CCC[C@H]1CNC[C@H](O)O1  13.9 ± 0.7
CCCC(CN)OCC=O  31.2 ± 0.7
CCC[C@@H](CN)O[C@@H]1CO1  44.5 ± 0.7

C#CC(=C)C(=O)S  0.0
C#CC(=C)C(O)=S  2.6 ± 0.5
CC1=C=CSC1=O  15.9 ± 0.5

[BH3-][O+]=S(C)(=O)C1CN1  0.0
[BH3-]OS(C)(=O)=C[NH+]=C  12.4 ± 0.6
BO[SH](C)(=O)C1CN1  21.5 ± 0.6
[BH3-][OH+]S(=C)(=O)C1CN1  45.4 ± 0.6

CCC1=NC(C)=CC1(C)N  0.0
CCC1=C(C)C(N)C(C)=N1  0.3 ± 0.7
CC1=NC2(CC2)C(C)(N)C1  7.9 ± 0.7
CC[C@@]12C[C@]1(N)CC(C)=N2  8.1 ± 0.7
CC[C@@H]1N=C(C)[C@H]2N[C@@]12C  12.5 ± 0.7
CC[C]/N=C(C)\C=C(\C)N  39.9 ± 0.8

CC1C=CNCC1=N  0.0
C=C1N=C(CN)C1C  23.8 ± 0.6
C#CC(C)C(=N)CN  30.1 ± 0.6
C#CC(C)/C(N)=C\N  33.2 ± 0.6
C#C[C@@H](C)[C@@]1(N)CN1  44.7 ± 0.6